Computed reactant, transition state and product (gas phase, electronic energies; machine-learned potential, ±0.8 kcal/mol)

C=NCOC(CC#N)/N=C/C → C/C=N/C(=O)CC#N.C=NC

Reactant (Å):
C 0.207 -2.763 2.052
N 0.870 -2.401 1.033
C 0.096 -1.926 -0.098
O 0.717 -0.818 -0.702
C 0.691 0.346 0.098
C 1.941 1.131 -0.290
C 2.118 2.337 0.514
N 2.286 3.280 1.161
N -0.468 1.197 -0.057
C -1.339 0.905 -0.932
C -2.536 1.768 -1.144
H -0.884 -2.699 2.106
H 0.735 -3.155 2.912
H 0.087 -2.706 -0.856
H -0.935 -1.683 0.194
H 0.748 0.072 1.153
H 2.808 0.486 -0.162
H 1.868 1.404 -1.342
H -1.237 0.019 -1.561
H -2.504 2.628 -0.481
H -2.576 2.107 -2.180
H -3.449 1.199 -0.960

Transition state (Å), 41.5 kcal/mol above it:
C 0.419 -1.480 1.588
N 0.918 -2.381 0.720
C 0.239 -2.361 -0.422
O 0.724 -0.750 -1.124
C 0.682 0.219 -0.276
C 1.987 1.001 -0.141
C 2.034 1.830 1.061
N 2.089 2.456 2.031
N -0.486 1.045 -0.116
C -1.505 0.748 -0.820
C -2.764 1.536 -0.719
H -0.663 -1.302 1.629
H 0.943 -1.355 2.529
H 0.602 -2.978 -1.231
H -0.834 -2.158 -0.418
H 0.682 -0.354 0.938
H 2.806 0.285 -0.120
H 2.107 1.632 -1.022
H -1.473 -0.084 -1.528
H -2.633 2.371 -0.036
H -3.055 1.906 -1.701
H -3.577 0.901 -0.363

Product (Å), at -6.4 kcal/mol:
C 0.309 -1.132 2.327
N 0.867 -1.839 1.190
C 0.161 -2.756 0.675
O 0.570 -0.492 -2.420
C 0.640 0.171 -1.415
C 1.971 0.469 -0.750
C 2.014 1.772 -0.095
N 2.051 2.810 0.411
N -0.480 0.615 -0.692
C -1.355 1.285 -1.325
C -2.614 1.743 -0.685
H -0.669 -1.522 2.629
H 1.001 -1.208 3.164
H 0.536 -3.294 -0.188
H -0.827 -3.024 1.059
H 0.211 -0.080 2.068
H 2.114 -0.316 -0.001
H 2.756 0.393 -1.496
H -1.203 1.543 -2.376
H -2.668 1.411 0.347
H -2.679 2.831 -0.725
H -3.465 1.353 -1.245

Bond lengths, start to saddle to product (Å; atoms in order): C3–O4 1.40, 1.82, 3.86; C5–H16 1.09, 1.34, 3.52; C1–H16 3.02, 1.33, 1.09